Isomers by computed energy, kcal/mol (electronic energies, gas phase; best shapes found; ±0.6 kcal/mol)

CSC1=CCP(N)CO1 < CSC(=O)C1CP1CN < C=CC(O/C=P\N)SC < CO/C(=C\CP=N)SC < C=CC(OCP=N)SC
0.0, 4.5, 24.9, 27.2, 32.6